Loss of hydrogen chloride: 13 computed examples (gas phase, no zero-point energy; products apart; closed-shell steps only; ±3 kJ/mol)

barrier, reaction energy in kJ/mol
ClC1COCS1 → C1=CSCO1.Cl: 215, 62
F[C@@H]1C[C@H](Cl)CO1 → Cl.FC1CC=CO1: 262, 64
C/C(=C/NO)OCl → C/C([O-])=C/[NH+]=O.Cl: 16, -179
COCC(C)(Cl)C(=S)Cl → CO/C=C(\C)C(=S)Cl.Cl: 228, 33
CC[C@@]1(C)C[C@@]1(N)Cl → CCC1(C)CC1=N.Cl: 148, 113
O=CC(=S)[C@@]1(S)C[C@@H]1Cl → Cl.O=CC(=S)C1(S)C=C1: 350, 165
C=C(SC)N(C)C(C)(C)Cl → C=C(C)N(C)C(=C)SC.Cl: 100, 79
COC(Cl)CCO → CO/C=C/CO.Cl: 180, 86
C=CP(C)C(O)(Cl)BO → C=CP(C)C(=O)BO.Cl: 125, 52
N[C@@H](S)[C@@H](Cl)S/N=C(\Cl)C=O → Cl.O=CC1=NS[C@H](Cl)[C@H](S)N1: 96, -33
CC[C@@H](C)[C@@](C)(O)Cl → CC/C(C)=C(/C)O.Cl: 155, 78
O=CONC1(Cl)CC1=O → Cl.O=CONC1=CC1=O: 208, 55
CCC(=O)COC(C)(C)Cl → C=C(C)OCC(=O)CC.Cl: 149, 82